[3,3] sigmatropic shift, calculated (electronic energies, gas phase; closed-shell steps only)

(reaction energy; kcal/mol)
- C=C1OCC(=O)OC1S → O=C1CO/C(=C\S)CO1: -3.1 ± 0.6
- CCC(=O)OC#COC=C=O → C#COC(=C=O)OC(=O)CC: -7.0 ± 0.5
- Cc1ccc(C(=O)N=[N+]=[N-])cc1 → CC1=CC(N=[N+]=[N-])C(=C=O)C=C1: 47.6 ± 0.8
- C=C(C)NC(Cl)/C(C)=C/C → CC(=N)CC(C)/C(C)=C\Cl: -3.7 ± 0.7
- CC1=C(C(=O)OC(=O)P)C1 → CC1(OC(=O)P)CC1=C=O: -3.8 ± 0.7
- C=C1CC(C)NC(=C)PN1 → CC1CC(=N)CCC(=P)N1: -2.6 ± 0.7
- CC(=O)Oc1ccc(C(=O)N=[N+]=[N-])cc1 → CC(=O)OC1=CC(N=[N+]=[N-])C(=C=O)C=C1: 48.6 ± 1.1
- C=C(C)NOC#CCC → CCC(=C=O)CC(C)=N: -78.4 ± 0.6
- C=C=NC(C)(CCC)C(=N)O → CCC/C(C)=C(/O)NCC#N: -6.3 ± 0.8
- C=CCC(N)(Br)N=O → C=CCO/N=C(\N)Br: -5.6 ± 0.6